Calculated barriers for different R in [R]CC=C=C (loss of hydrogen) (electronic energies, gas phase; products apart; closed-shell steps only; lowest routes found; machine-learned potential, ±0.5 kcal/mol)

R = bromo: C=C=CCBr → C#C/C=C/Br.[H][H]

| R | barrier (kcal/mol) | reaction energy (kcal/mol) |
|---|---|---|
| fluoro | 78 | +35 |
| chloro | 79 | +36 |
| H | 80 | +37 |
| bromo | 80 | +37 |
| dihydroxyboryl | 81 | +37 |
| trifluoromethyl | 82 | +38 |